Isomers, calculated energies in kJ/mol (gas phase, no zero-point energy; best shapes found; from a machine-learned potential, ±3 kJ/mol)

isomer,energy
C/N=C/C1COC1=O,0
C/N=C/C(=C=O)CO,38
C=N/C=C(\C=O)CO,53
C/N=C/C1=C(O)OC1,98

isomer,energy
CN1C=NCCC1CO,0
CC1COCN=CN1C,41
C=NCN(C)C(C)C=O,101
C=NCOC/C(C)=N/C,117